Substituent effects on [R]C=O with hydrazoic acid (addition), computed (gas phase, no zero-point energy; relative to separate molecules; lowest routes found; machine-learned potential)

R = cyclopropyl: O=CC1CC1.[N-]=[N+]=N → [N-]=[N+]=NC(O)C1CC1

R,barrier / kJ/mol,reaction energy / kJ/mol
H,89 ± 1,-69 ± 1
4-chlorophenyl,89 ± 4,-37 ± 4
amino,92 ± 2,4 ± 2
cyclopropyl,92 ± 2,-45 ± 2
acetamido,122 ± 3,-17 ± 3